Calculated reaction energies (gas phase, electronic energies; reactants and products apart; closed-shell steps only; machine-learned potential)

reaction, reaction energy (kJ/mol)
CC1(C)CS1 >> C=C(C)CS  20 ± 1
CC1(C)CS1 >> C=C(C)SC  17 ± 1
CC1(C)CS1 >> CC1CSC1  20 ± 1
CNCC1=COC(Br)=CC1 >> C#CCNC.C=CC(=O)Br  145 ± 3
CNCC1=COC(Br)=CC1 >> CNC[C@@H]1C=C[C@]2(Br)O[C@H]12  50 ± 3
CNCC1=COC(Br)=CC1 >> C#CBr.C=C(C=O)CNC  210 ± 3
C[C@@H]1CCC[C@@]1(C)PN >> C.CC1CCC/C1=P/N  49 ± 3
CCO[C@@H](N)C(=O)[C@H](Br)OC >> CC=O.COC(Br)/C(O)=C\N  49 ± 3
CCO[C@@H](N)C(=O)[C@H](Br)OC >> CC=O.COC(Br)/C(O)=C/N  34 ± 3
CCO[C@@H](N)C(=O)[C@H](Br)OC >> CC=O.COC(Br)C(=O)CN  19 ± 3
CCO[C@@H](N)C(=O)[C@H](Br)OC >> CCO[C@@H](N)[C@](O)(Br)[C]OC  191 ± 3
C=CCCC(O)N=C >> OC1CC=CCCN1  -57 ± 2
C=CCCC(O)N=C >> C=CCCC=O.C=N  62 ± 2
C=CCCC(O)N=C >> C=N[C@@H]1CC[C@@H](C)O1  -59 ± 2
C=CCCC(O)N=C >> C=CC/C=C\O.C=N  92 ± 2
C=C(CC)C(C)(CC)OO >> CC[C@@]1([C@@](C)(O)CC)CO1  -211 ± 2
C=C(CC)C(C)(CC)OO >> C=C.CC/C(C)=C(/C)OO  109 ± 2
C=C(CC)C(C)(CC)OO >> CC[C@@H]1COO[C@@]1(C)CC  -52 ± 2
C=C(S)N(C)O.C=C=C=NSS >> C=C=C(NSS)SC(=C)N(C)O  -126 ± 4
C=C(S)N(C)O.C=C=C=NSS >> C=C([C]NSS)CC(=S)N(C)O  -118 ± 4
C#C[C@@H]1CNC(=O)S[C@@H]1C >> C#C[C@@H]1CN=C(O)S[C@@H]1C  42 ± 3
C#C[C@@H]1CNC(=O)S[C@@H]1C >> C=C=CC(C)SC(=O)N=C  94 ± 3
C#C[C@@H]1CNC(=O)S[C@@H]1C >> C#C[C@H](CN=C=O)[C@@H](C)S  48 ± 3
C#C[C@@H]1CNC(=O)S[C@@H]1C >> C#CC(=C)C(C)SC(N)=O  33 ± 3